[R]C=N with hydrogen cyanide (addition): calculated barriers against R (electronic energies, gas phase; relative to separate molecules; closed-shell steps only; lowest routes found)

R = cyclopropyl: C#N.N=CC1CC1 → N=C/N=C/C1CC1

barrier, kcal/mol
C#N.N=Cc1cccs1 → N=C/N=C/c1cccs1: 48.9 ± 0.6
C#N.C=CC=N → C=C/C=N/C=N: 49.2 ± 0.4
C#N.CC(C)(C)C=N → CC(C)(C)/C=N/C=N: 50.0 ± 0.6
C#N.N=CC1CC1 → N=C/N=C/C1CC1: 50.1 ± 0.5
C#N.C=N → C=NC=N: 50.3 ± 0.3
C#N.COCC=N → COC/C=N/C=N: 51.8 ± 0.5
C#N.N=CCCl → N=C/N=C/CCl: 52.1 ± 0.4
C#N.N=CCN → N=C/N=C/CN: 52.2 ± 0.4
C#N.N=CCF → N=C/N=C/CF: 52.8 ± 0.4
C#N.N=CC(F)F → N=C/N=C/C(F)F: 53.4 ± 0.5
C#N.N=CCO → N=C/N=C/CO: 54.8 ± 0.5
C#N.COC=N → CO/C=N/C=N: 56.4 ± 0.4